Lowest calculated barriers found (gas phase, no zero-point energy; relative to separate molecules; products apart, ions in contact; closed-shell steps only)

Start: CN1CBCC1.N=NC1(F)NS1

| product | barrier (kcal/mol) | reaction energy (kcal/mol) | kind |
|---|---|---|---|
| CN(C)CCB/N=N/C1(F)NS1 | 38.4 ± 0.9 | -25.0 ± 0.9 |  |

Start: CC(C#N)[N+](=O)[O-]

| product | barrier (kcal/mol) | reaction energy (kcal/mol) | kind |
|---|---|---|---|
| C=CC#N.O=NO | 47.4 ± 0.5 | 12.5 ± 0.5 |  |
| C/C(C#N)=[N+](\[O-])O | 61.1 ± 0.5 | 6.3 ± 0.5 | [1,3] hydrogen shift |
| C/C(C#N)=[N+](/[O-])O | 61.7 ± 0.5 | 8.0 ± 0.5 | [1,3] hydrogen shift |
| CC(C#N)ON=O | 65.0 ± 0.5 | -1.1 ± 0.5 | [1,2] shift of a group |
| CC=C=NON=O | 68.7 ± 0.6 | 54.2 ± 0.5 | [2,3] sigmatropic shift |

Start: C=C/C=C/OC.CC#CCO[N+](=O)[O-]

| product | barrier (kcal/mol) | reaction energy (kcal/mol) | kind |
|---|---|---|---|
| C=C[C@H]1ON(OCC#CC)O[C@@H]1OC | 29.0 ± 1.0 | -7.9 ± 1.0 | [3+2] cycloaddition |

Start: C=NCC(=O)S.CC1(N=S)NO1

| product | barrier (kcal/mol) | reaction energy (kcal/mol) | kind |
|---|---|---|---|
| CC1(N2CNCC(=O)SS2)NO1 | 4.7 ± 2.2 | -49.7 ± 2.2 |  |

Start: NC1(C#CF)CCNC1

| product | barrier (kcal/mol) | reaction energy (kcal/mol) | kind |
|---|---|---|---|
| C#CF.N=C1CCNC1 | 68.2 ± 0.6 | 20.2 ± 0.6 |  |
| [NH3+]C1(C#CF)[CH-]NCC1 | 75.7 ± 0.6 | 71.1 ± 0.6 | [1,3] hydrogen shift |
| F/C=C1/NC12CCNC2 | 79.8 ± 0.7 | -5.8 ± 0.6 |  |
| CCNCC(=N)C#CF | 98.8 ± 0.6 | 9.2 ± 0.6 |  |
| C=NCC(C)(N)C#CF | 109.2 ± 0.7 | 12.0 ± 0.6 |  |
| N[C@H]1CNC[C@H]1C#CF | 114.1 ± 0.7 | 0.9 ± 0.6 |  |

Start: O=[N+]([O-])c1ccc(COS(=O)(=O)[O-])cc1

| product | barrier (kcal/mol) | reaction energy (kcal/mol) | kind |
|---|---|---|---|
| O=S(=O)(O)OC=C1C=CC(=[N+]([O-])[O-])C=C1 | 36.2 ± 1.1 | 35.2 ± 1.1 | [1,4] hydrogen shift |
| O=NOc1ccc(COS(=O)(=O)[O-])cc1 | 65.4 ± 1.1 | 5.2 ± 1.1 | [1,2] shift of a group |
| O=NO.O=S(=O)([O-])OCc1cc#ccc1 | 85.2 ± 1.1 | 77.1 ± 1.1 |  |

Start: C/C=C1/OCC(Cl)(C=N)CS1

| product | barrier (kcal/mol) | reaction energy (kcal/mol) | kind |
|---|---|---|---|
| C/C=C1/OC=C(C=N)CS1.Cl | 58.2 ± 0.8 | 7.6 ± 0.8 | loss of hydrogen chloride |
| C/C=C1/OCC(C=N)=CS1.Cl | 61.3 ± 0.8 | 10.3 ± 0.8 | loss of hydrogen chloride |
| C/C=C1/OCC(Cl)CS1.[C-]#[NH+] | 80.1 ± 0.8 | 22.6 ± 0.8 |  |
| CC#CSCC(Cl)(C=N)CO | 80.8 ± 0.8 | 23.6 ± 0.8 |  |
| C[C@H]1C[C@@](Cl)(C=N)CSC1=O | 81.3 ± 2.1 | -26.9 ± 0.8 | [1,3] shift of a group |
| C=CC(=S)OCC(C)(Cl)C=N | 87.2 ± 0.8 | 0.8 ± 0.8 |  |
| C#N.C/C=C1/OCC(Cl)CS1 | 101.4 ± 0.8 | 7.4 ± 0.8 | loss of hydrogen cyanide |

Start: N#C[C@H](Cc1ccc(N)cc1)[C@H]1CO1

| product | barrier (kcal/mol) | reaction energy (kcal/mol) | kind |
|---|---|---|---|
| N#C/C(=C/CO)Cc1ccc(N)cc1 | 61.2 ± 1.0 | -11.6 ± 1.0 |  |
| N#C[C@@H]1CC2=CCC(N)=C[C@@H]2[C@@]12CO2 | 92.8 ± 1.0 | 17.3 ± 1.0 |  |